Isomers, calculated energies in kcal/mol (gas phase, no zero-point energy; best shapes found; machine-learned potential)

CN1CN=C=CC1C=O  0.0
C#CN1CN(C)C=CO1  35.2 ± 0.6
C#C[N-]C/[N+](C)=C\C=O  35.6 ± 2.1

O[C@@H]1CC=N[C@H]1O  0.0
O[C@@H]1C=CN[C@H]1O  3.4 ± 0.5
O[C@@H]1C=CN[C@@H]1O  3.6 ± 0.5
N=CCC(O)C=O  5.0 ± 0.5
N/C=C\C(O)C=O  7.1 ± 0.5
N/C=C/C(O)C=O  7.8 ± 0.5
N=CC[C@@H]1O[C@@H]1O  23.2 ± 0.5